Easiest reactions found, calculated (electronic energies, gas phase; reactants and products apart; closed-shell steps only)

reaction, barrier, reaction energy (kcal/mol)
C=CCl.Cl >> CC(Cl)Cl  41 ± 1  -19 ± 1
C=CCl.Cl >> ClCCCl  48 ± 1  -19 ± 1
C=CCl.Cl >> Cl/C=C\Cl.[H][H]  98 ± 1  20 ± 1
C=CCl.Cl >> C=C(Cl)Cl.[H][H]  102 ± 1  21 ± 1
COP(C)C=O.O=C=NN=S >> COP(C)C1OC(=O)N=NS1  6 ± 1  -33 ± 1
COP(C)C=O.O=C=NN=S >> COP1(C)(C=O)SN1N=C=O  25 ± 2  -25 ± 1
COP(C)C=O.O=C=NN=S >> COP(C)C1OSN=NC1=O  36 ± 1  -21 ± 1
CN(C)C(CN)CCN >> C=CC(CN)N(C)C.N  72 ± 1  13 ± 1
CN(C)C(CN)CCN >> C=CN.C[NH+](C)[CH-]CN  83 ± 1  71 ± 1
CN(C)C(CN)CCN >> CCN.CN(C)/C=C/N  98 ± 2  17 ± 1
CN(C)C(CN)CCN >> C=N.CN(C)CCCN  106 ± 1  22 ± 1